Calculated reactions, lowest barriers found (gas phase, no zero-point energy)

Reactions of CC(=O)O[CH-]C#N
→ CC(=O)C([O-])C#N: ΔE -0.30 ± 0.02 eV   barrier 0.50 ± 0.02 eV
→ C=C([O-])OCC#N: ΔE -0.20 ± 0.02 eV   barrier 0.90 ± 0.02 eV
→ C#C[N-]OC(C)=O: ΔE 2.34 ± 0.02 eV   barrier 2.72 ± 0.09 eV